Computed barriers for different R in [R]C(CO)Cc1cccs1 (loss of formaldehyde) (gas phase, electronic energies; closed-shell steps only; lowest routes found; ±0.8 kcal/mol)

R = ethyl: CCC(CO)Cc1cccs1 → C=O.CCCCc1cccs1

barrier, kcal/mol
CCC(CO)Cc1cccs1 → C=O.CCCCc1cccs1: 93.6
OCCCc1cccs1 → C=O.CCc1cccs1: 94.0
NC(=O)C(CO)Cc1cccs1 → C=O.NC(=O)CCc1cccs1: 95.0
OCC(Cc1cccs1)C(F)(F)F → C=O.FC(F)(F)CCc1cccs1: 96.8
OCC(Cl)Cc1cccs1 → C=O.ClCCc1cccs1: 99.9